Hydrogen shift, carried by another molecule, calculated barrier and reaction energy (electronic energies, gas phase; relative to the pair in contact; products in contact; closed-shell steps only; from a machine-learned potential, ±0.6 kcal/mol)

barrier, reaction energy in kcal/mol
CC#CCC#N.[Cl-]>>CC#CC=C=N.[Cl-]  31  16
CS(=O)(=O)CC#N.[Br-]>>CS(=O)(=O)C=C=N.[Br-]  34  19
CS(=O)(=O)CC#N.[Br-]>>CS(=O)(O)=CC#N.[Br-]  34  24
N#CCC(F)(F)F.[Br-]>>N=C=CC(F)(F)F.[Br-]  39  20
N#CCCC#N.[Br-]>>N#CCC=C=N.[Br-]  54  28
CC#[O+].N#CCCl>>C=C=[OH+].N#CCCl  68  42